Calculated relative energies of isomers, eV (gas phase, no zero-point energy; best shapes found; from a machine-learned potential)

| isomer | energy |
|---|---|
| CSCC=C1C=CC(=[NH2+])C=C1 | 0.00 |
| C/[S+]=C/Cc1ccc(N)cc1 | 0.46 ± 0.03 |
| CSCCC1=C=CC(=[NH2+])C=C1 | 2.81 ± 0.09 |

---

| isomer | energy |
|---|---|
| N=C(O)/C(P)=C(/F)S | 0.00 |
| NC(P)(C=O)C(F)=S | 0.23 ± 0.03 |
| O/C=[NH+]\C(P)=C(\F)[S-] | 0.41 ± 0.03 |
| O[C@@H]1N[C@@]1(P)C(F)=S | 0.76 ± 0.03 |

---

| isomer | energy |
|---|---|
| N/C=C(/F)PF | 0.00 |
| N[C@@H]1[C@@H](F)P1F | 0.13 ± 0.02 |
| NC(F)C(F)=P | 0.78 ± 0.02 |

---

| isomer | energy |
|---|---|
| CC[C@@H]1NC[C@@H](N)NS1 | 0.00 |
| CC[C@@H]1NC[C@@H](NN)S1 | 0.65 ± 0.03 |
| CCC(S)NC/C=N/N | 1.05 ± 0.03 |
| CCC(NC)S/C=N/N | 1.19 ± 0.03 |
| CC/C=N/CC(S)NN | 1.29 ± 0.03 |
| CCC1NC[C-](N[NH3+])S1 | 3.47 ± 0.03 |